Easiest reactions found, calculated (electronic energies, gas phase; products apart; closed-shell steps only)

Reactions of C=NOC#CC
- C#N.CC=C=O: barrier 10.2 ± 0.4 kcal/mol, ΔE = -58.5 ± 0.4 kcal/mol  (loss of hydrogen cyanide)
- C=NC(C)=C=O: barrier 18.6 ± 2.0 kcal/mol, ΔE = -57.7 ± 0.4 kcal/mol  ([1,3] shift of a group)

Reactions of C[C@H]1C[C@@H]([SiH3])N1C
- CC1CC[SiH2]N1C: barrier 59.6 ± 0.5 kcal/mol, ΔE = -42.7 ± 0.5 kcal/mol
- C=CCC([SiH3])NC: barrier 59.8 ± 2.1 kcal/mol, ΔE = -0.6 ± 0.5 kcal/mol